Calculated reactions (gas phase, electronic energies; relative to separate molecules; closed-shell steps only; from a machine-learned potential)

C[C@@H]1CC[C@]1(C)C(C)(C)Cl

| product | barrier (kcal/mol) | kind |
|---|---|---|
| C=C(C)C(C)(C)Cl.C=CC | 63 ± 2 | retro-[2+2] cycloaddition |


O=C1SC=NOS1=O.O=NC12CN1C2

| product | barrier (kcal/mol) | kind |
|---|---|---|
| O=NC12CN1C2C1(O)SC=NOS1=O | 78 ± 1 | addition |


CCC(Cl)(Cl)C(C)=O

| product | barrier (kcal/mol) | kind |
|---|---|---|
| C/C=C(\Cl)C(C)=O.Cl | 55 ± 1 | loss of hydrogen chloride |
| C/C=C(/Cl)C(C)=O.Cl | 57 ± 1 | loss of hydrogen chloride |
| C=C.CC(O)=C(Cl)Cl | 65 ± 1 | loss of ethylene |
| C=C(O)C(Cl)(Cl)CC | 73 ± 1 | [1,3] hydrogen shift |
| CC(=O)C(C)(Cl)CCl | 76 ± 1 |  |
| C=C=O.CCC(Cl)Cl | 92 ± 1 | loss of ketene |
| CCOC(C)=C(Cl)Cl | 96 ± 1 | [1,3] shift of a group |


C=C1C=C(O)C(C)CC1

| product | barrier (kcal/mol) | kind |
|---|---|---|
| CC1=CC(O)=C(C)CC1 | 71 ± 1 | [1,5] hydrogen shift |
| CC1=CC(=O)C(C)CC1 | 77 ± 1 | [1,5] hydrogen shift |
| C=C1CC[C@@H]2C[C@H]1[C@@H]2O | 86 ± 2 |  |
| C=C(C=C=O)CCCC | 90 ± 1 |  |
| C=C1C=C=C(C)CC1.O | 93 ± 1 | loss of water |